Addition, calculated (gas phase, electronic energies; relative to the pair in contact; closed-shell steps only)

(barrier, reaction energy; eV)
- C=C=[N+](C)C.N → C=C([NH3+])N(C)C: 0.10 ± 0.02, -0.50 ± 0.02
- CCN=C=[N-].F → CC/N=C(/[NH-])F: 1.22 ± 0.02, 0.87 ± 0.02
- C=C1C=CC(=[O+]C)C=C1.O → COC1(O)C=C[C+](C)C=C1: 2.84 ± 0.02, 1.27 ± 0.02
- C=C=[N+](C)C.N → CN(C)[C]C[NH3+]: 1.08 ± 0.02, 0.37 ± 0.02
- C/N=C/c1ccc(N)cc1.C=[N+]([O-])[O-] → CN(C=C1C=CC(=[NH2+])C=C1)CN([O-])[O-]: 1.16 ± 0.05, 1.01 ± 0.04
- C=C1C=CC(=[O+]C)C=C1.O → COC1=CC(O)C(C)=C[CH+]1: 2.64 ± 0.02, 1.11 ± 0.02